Computed reactions, easiest found (electronic energies, gas phase; closed-shell steps only; ±0.8 kcal/mol)

Reactant: C=Cc1cccc(S(C)(=O)=O)c1
Product: C=Cc1cccc(S(=C)(=O)O)c1
Barrier: 63.6 kcal/mol
Reaction energy: 48.2 kcal/mol

* * *

Reactant: C=Cc1cccc([N+](=O)[O-])c1
Product: C=Cc1cccc(ON=O)c1
Barrier: 65.0 kcal/mol
Reaction energy: 1.9 kcal/mol

Reactant: C=Cc1cccc([N+](=O)[O-])c1
Product: C=CC1=CC2=[N+]([O-])OC2C=C1
Barrier: 65.5 kcal/mol
Reaction energy: 54.7 kcal/mol

Reactant: C=Cc1cccc([N+](=O)[O-])c1
Product: C=CC1=CC=CC2=[N+]([O-])OC12
Barrier: 66.1 kcal/mol
Reaction energy: 52.2 kcal/mol